[1,4] hydrogen shift: 12 computed examples (gas phase, electronic energies; closed-shell steps only; from a machine-learned potential)

barrier, reaction energy in kJ/mol
NCC1C[C+]1C1CC1>>[NH3+]CC1C=C1C1CC1  30 ± 2  -36 ± 2
C/N=C(\O)C(=C=C=O)NN>>C/N=C([O-])/C(C=C=O)=[NH+]\N  55 ± 3  22 ± 3
CC(P)C(N)=C=C=NS>>CC(P)/C(N)=C\C#[N+][S-]  154 ± 3  -98 ± 3
C=CC1=CC2C=CC(O[SiH3])=C12>>C=CC1=C[C@@H]2C=C[C-]([O+]=[SiH2])[C@H]12  160 ± 3  95 ± 3
CC(C=C=C(BO)N=O)NN>>CC(/C=C/C(BO)=N\[O-])N=[NH2+]  181 ± 9  20 ± 9
COC1(F)NC(=C=S)CS1>>COC1(F)N=C([C]S)CS1  195 ± 9  122 ± 3
C[C@@H]1C(=O)[C@@](C)(N)C=C1Br>>CC1=C([O-])C(C)([NH3+])C=C1Br  203 ± 3  120 ± 3
CC(C)/C(Br)=C(/N)CO>>CC(C)C(Br)C(=[NH2+])C[O-]  204 ± 3  181 ± 3
COC#COCC1(C)CO1>>CO/C=[C-]/[O+]=C/C1(C)CO1  211 ± 2  116 ± 2
C=C1[C@@H](C)N[C@H](C)N1C>>[CH2-][N+]1=C(C)[C@@H](C)N[C@@H]1C  216 ± 3  114 ± 3
C=C1OC(=C)[C@@]2([SiH3])[SiH2][C@@H]12>>C=C1[O+]=C(C)[C@@H]2[SiH-][C@]12[SiH3]  227 ± 3  23 ± 3
C=C(F)C(=C)N(C)C>>C=C(F)[C-](C)[N+](=C)C  312 ± 9  97 ± 2